[1,4] hydrogen shift, calculated (gas phase, no zero-point energy; closed-shell steps only)

(reaction energy, barrier; eV)
CN(/C=C\O)CN>>C[NH+](/C=C\[O-])CN  0.57 ± 0.02  0.69 ± 0.02
BC(C)(C)OCN>>[BH3-]C(C)(C)OC=[NH2+]  0.41 ± 0.02  0.83 ± 0.02
C=C(C(O)=S)N(O)CCO>>C/C(C(=O)[S-])=[N+](/O)CCO  -0.08 ± 0.03  1.31 ± 0.03
C=C1N=N[C@H](OC)[C@@H](S)C1=O>>C=C1N=[NH+][C@H](OC)[C@@H]([S-])C1=O  0.97 ± 0.09  1.58 ± 0.03
CC(=O)C1(C)CSNO1>>C[C@H]([O-])[C@]1(C)C[S+]=NO1  2.71 ± 0.09  2.84 ± 0.09
C=C(/C=N/C)SC>>C=[S+][C-](C)/C=N/C  1.04 ± 0.02  3.32 ± 0.09